Computed reactions, easiest found (gas phase, no zero-point energy; products apart; closed-shell steps only; machine-learned potential)

ON[C@@H]1C[C@@H]1Br
  Br.C=C/C=N/O   activation energy 136 ± 2 kJ/mol; energy change -24 ± 2 kJ/mol  (loss of hydrogen bromide)
  CC(Br)/C=[NH+]/[O-]   activation energy 228 ± 2 kJ/mol; energy change -50 ± 2 kJ/mol

CN(C)C(C)(C)/C=C/N
  C=NC.CC(C)=CCN   activation energy 238 ± 3 kJ/mol; energy change 70 ± 3 kJ/mol
  CN(C)C(C)(C)CC=N   activation energy 269 ± 3 kJ/mol; energy change -9 ± 3 kJ/mol  ([1,3] hydrogen shift)
  CN(C)C(C)(C)/[C-]=C/[NH3+]   activation energy 302 ± 3 kJ/mol; energy change 281 ± 3 kJ/mol  ([1,3] hydrogen shift)
  CNC(C)(C)/C=C(\C)N   activation energy 401 ± 3 kJ/mol; energy change -33 ± 3 kJ/mol

C=CC(O)=C=O
  O=C1CC=C1O   activation energy 93 ± 1 kJ/mol; energy change -49 ± 1 kJ/mol  (ring closure (ring of 4))
  C=C=C(O)C=O   activation energy 242 ± 1 kJ/mol; energy change -2 ± 1 kJ/mol  ([1,3] hydrogen shift)
  C=CC=O.[C-]#[O+]   activation energy 267 ± 1 kJ/mol; energy change -71 ± 1 kJ/mol  (loss of carbon monoxide)

[SiH3]C1C=CNN1C=S
  [SiH3]\C=C/C=[NH+]\N=C/[S-]   activation energy 138 ± 2 kJ/mol; energy change 30 ± 2 kJ/mol  (ring opening)
  N=CC([SiH3])/C=N/C=S   activation energy 187 ± 2 kJ/mol; energy change -33 ± 2 kJ/mol
  [SiH3][NH+]1[CH-]C=CN1C=S   activation energy 191 ± 2 kJ/mol; energy change 162 ± 2 kJ/mol
  N=C[C@@H]1SC=N[C@@H]1[SiH3]   activation energy 199 ± 2 kJ/mol; energy change -89 ± 2 kJ/mol  ([3,3] sigmatropic shift)

C=C(C)C1OCO1
  C=C(C)C=O.C=O   activation energy 150 ± 1 kJ/mol; energy change -22 ± 1 kJ/mol  (retro-[2+2] cycloaddition)
  CC(C)=COC=O   activation energy 275 ± 8 kJ/mol; energy change -146 ± 1 kJ/mol

C#CC(N)(OC)ON
  C=C=C(N)ON.C=O   activation energy 189 ± 3 kJ/mol; energy change 71 ± 2 kJ/mol  (loss of formaldehyde)
  C=C=C(N)OC.N=O   activation energy 203 ± 2 kJ/mol; energy change 121 ± 9 kJ/mol
  C#CC(=N)OC.NO   activation energy 214 ± 2 kJ/mol; energy change 34 ± 2 kJ/mol
  C#CC(=N)ON.CO   activation energy 233 ± 2 kJ/mol; energy change 46 ± 2 kJ/mol  (loss of methanol)